Calculated reactions, lowest barriers found (gas phase, electronic energies; closed-shell steps only; from a machine-learned potential)

Reactant: NO[C@H]1[C@H]2COC[C@H]21
Product: NOC1=CCOCC1
Barrier: 2.97 ± 0.03 eV
Reaction energy: -0.68 ± 0.02 eV

Reactant: NO[C@H]1[C@H]2COC[C@H]21
Product: NOC1C=COCC1
Barrier: 3.06 ± 0.09 eV
Reaction energy: -0.79 ± 0.02 eV


Reactant: CSC(C)N1C=NCC1
Product: CSC(C)N1[C]NCC1
Barrier: 3.00 ± 0.03 eV
Reaction energy: 0.82 ± 0.03 eV

Reactant: CSC(C)N1C=NCC1
Product: C[C@H]1SC[C@H]2NCCN21
Barrier: 3.18 ± 0.03 eV
Reaction energy: -0.23 ± 0.03 eV

Reactant: CSC(C)N1C=NCC1
Product: C/C=N\C=N\C(C)SC
Barrier: 3.49 ± 0.03 eV
Reaction energy: 0.47 ± 0.03 eV

Reactant: CSC(C)N1C=NCC1
Product: [C-]#[N+]CCNC(C)SC
Barrier: 3.60 ± 0.03 eV
Reaction energy: 0.89 ± 0.03 eV